Calculated relative energies of isomers, kcal/mol (gas phase, no zero-point energy; best shapes found; ±0.6 kcal/mol)

isomer,energy
C=CCN/C=C/CC=O,0.0
C=CCNC/C=C\C=O,3.3
C=CC/N=C/C=C/CO,4.1
C=CC[C@@H](C=N)[C@H]1CO1,13.1
C=CC/N=C/CC1CO1,17.8
C=CCN/C=C/C1CO1,20.1

---

isomer,energy
C=CN/C=C\CON=O,0.0
C=CN/C=C/CON=O,0.4
C=CNC(C=C)[N+](=O)[O-],0.8
C=CNC(C=C)ON=O,2.3
C=C[CH-]/[NH+]=C\CON=O,25.1